Easiest reactions found, calculated (gas phase, no zero-point energy; relative to separate molecules; products apart, ions in contact; from a machine-learned potential)

reactant: OC=C=C1C=C=CCO1
product: C#CC=C.O=C=C=CO
barrier: 29.9 ± 0.4 kcal/mol
reaction energy: -10.3 ± 0.4 kcal/mol

reactant: OC=C=C1C=C=CCO1
product: OC#CC1=CC=CCO1
barrier: 69.7 ± 0.6 kcal/mol
reaction energy: -36.1 ± 0.4 kcal/mol

reactant: OC=C=C1C=C=CCO1
product: O/C=C/C1=CC#CCO1
barrier: 87.8 ± 0.4 kcal/mol
reaction energy: -4.5 ± 0.4 kcal/mol


reactant: CC(=O)[NH2+]CN=C=O
product: C=[NH2+].CC(=O)N=C=O
barrier: 17.8 ± 0.6 kcal/mol
reaction energy: -10.3 ± 0.6 kcal/mol


reactant: CC1CN(C)C(O)=C1Cl
product: CC1C[NH+](C)C([O-])=C1Cl
barrier: 46.0 ± 0.6 kcal/mol
reaction energy: +13.8 ± 0.6 kcal/mol

reactant: CC1CN(C)C(O)=C1Cl
product: C[C@H]1CN(C)C(=O)[C@@H]1Cl
barrier: 54.1 ± 0.6 kcal/mol
reaction energy: -25.2 ± 0.6 kcal/mol

reactant: CC1CN(C)C(O)=C1Cl
product: CC1=CC(=O)N(C)C1.Cl
barrier: 84.9 ± 2.1 kcal/mol
reaction energy: -13.7 ± 0.6 kcal/mol


reactant: CC1=NCC=N1.O=C(F)C1=NS1
product: CC1=[N+]=CCN1[S-].N#CC(=O)F
barrier: -4.9 ± 0.9 kcal/mol
reaction energy: -20.7 ± 0.8 kcal/mol

reactant: CC1=NCC=N1.O=C(F)C1=NS1
product: CC1=[N+]=CC=N1.[NH-]C(=S)C(=O)F
barrier: 22.6 ± 2.2 kcal/mol
reaction energy: +0.3 ± 2.2 kcal/mol